Calculated start, saddle point and product (gas phase, electronic energies; ±0.6 kcal/mol)

CC1CN1CCN=O → CC1C/[N+]1=C/CN[O-] ([1,3] hydrogen shift)

Start (Å)
C 1.24 1.47 0.30
C 1.51 0.11 -0.28
C 1.14 -0.20 -1.69
N 0.46 -0.87 -0.58
C -0.92 -0.49 -0.35
C -1.31 -0.85 1.07
N -2.66 -0.33 1.34
O -3.47 -1.19 1.58
H 1.03 1.41 1.37
H 0.40 1.97 -0.18
H 2.11 2.10 0.17
H 2.40 -0.36 0.10
H 0.58 0.57 -2.21
H 1.76 -0.83 -2.30
H -1.13 0.57 -0.52
H -1.54 -1.05 -1.05
H -0.65 -0.33 1.77
H -1.28 -1.93 1.24

Saddle point (Å), 42.2 kcal/mol above the start
C 1.02 1.36 0.56
C 1.53 0.20 -0.26
C 1.11 0.03 -1.68
N 0.67 -0.91 -0.66
C -0.68 -1.02 -0.32
C -1.14 -1.06 1.07
N -2.09 0.13 0.76
O -3.28 -0.18 0.63
H 1.03 1.12 1.62
H 0.01 1.64 0.29
H 1.67 2.22 0.40
H 2.52 -0.13 -0.00
H 0.36 0.72 -2.05
H 1.81 -0.36 -2.41
H -1.46 0.30 -0.30
H -1.28 -1.55 -1.05
H -0.40 -0.78 1.81
H -1.74 -1.90 1.38

Product (Å), 30.5 kcal/mol from the start
C 1.04 1.39 0.35
C 1.57 0.14 -0.31
C 1.20 -0.16 -1.72
N 0.69 -0.98 -0.64
C -0.65 -1.06 -0.33
C -1.14 -1.03 1.05
N -2.16 0.05 1.02
O -3.38 -0.28 0.88
H 0.93 1.26 1.42
H 0.08 1.67 -0.08
H 1.74 2.21 0.18
H 2.55 -0.18 0.02
H 0.50 0.51 -2.20
H 1.91 -0.65 -2.38
H -1.87 0.88 0.50
H -1.34 -1.31 -1.13
H -0.35 -0.76 1.75
H -1.67 -1.90 1.40

Changing bonds at start, saddle and product (Å; atoms numbered as listed): C5-H15 1.09, 1.53, 2.44; N7-H15 2.58, 1.24, 1.03


CP1C(=O)C1C(S)=C=O → C/P=C1/C=C(S)C(=O)O1 ([3,3] sigmatropic shift)

Start (Å)
C -1.75 0.65 0.54
P -1.46 -1.17 0.37
C -0.63 -1.03 -1.25
O -0.71 -0.63 -2.38
C 0.40 -1.24 -0.22
C 1.41 -0.20 0.03
S 2.22 0.00 1.58
C 1.80 0.65 -0.92
O 2.17 1.40 -1.72
H -0.91 1.23 0.15
H -2.64 0.92 -0.01
H -1.90 0.89 1.59
H 0.71 -2.27 -0.06
H 1.26 0.70 2.20

Saddle point (Å), 5.3 kcal/mol above the start
C -2.43 0.62 0.40
P -1.64 -1.04 0.52
C -0.51 -0.84 -0.86
O -0.48 -0.11 -1.84
C 0.60 -1.17 -0.02
C 1.75 -0.32 -0.09
S 3.13 -0.40 1.00
C 1.86 0.60 -1.06
O 2.13 1.42 -1.83
H -1.78 1.37 0.84
H -2.59 0.87 -0.64
H -3.37 0.61 0.95
H 0.64 -2.08 0.56
H 2.65 0.40 1.97

Product (Å), -42.6 kcal/mol from the start
C -2.88 0.33 -0.42
P -1.95 -1.05 0.35
C -0.36 -0.50 0.21
O 0.01 0.70 -0.35
C 0.82 -1.20 0.65
C 1.89 -0.42 0.36
S 3.58 -0.67 0.62
C 1.39 0.81 -0.28
O 1.98 1.76 -0.70
H -2.43 1.30 -0.21
H -2.92 0.19 -1.50
H -3.90 0.32 -0.04
H 0.81 -2.16 1.13
H 3.92 0.51 0.08

Bond lengths, start to saddle to product (Å; atoms in order): P2-C5 1.95, 2.31, 2.80; O4-C8 3.17, 2.57, 1.38


CSC(C)(P)N(C)N → CC(=P)N(C)N.CS (loss of methanethiol)

Start (Å)
C -2.55 0.31 -0.51
S -1.25 0.51 0.72
C 0.22 -0.30 -0.09
C 0.29 0.05 -1.57
P 0.19 -2.17 0.01
N 1.44 0.16 0.57
C 1.54 -0.18 1.98
N 1.68 1.56 0.44
H -2.35 0.88 -1.41
H -3.46 0.69 -0.04
H -2.69 -0.74 -0.75
H -0.52 -0.42 -2.13
H 0.22 1.13 -1.72
H 1.24 -0.30 -1.97
H -0.40 -2.31 1.28
H -1.05 -2.32 -0.66
H 2.50 0.18 2.34
H 0.74 0.28 2.59
H 1.50 -1.26 2.11
H 0.80 2.08 0.52
H 2.06 1.73 -0.48

Saddle point (Å), 37.3 kcal/mol above the start
C -2.65 0.57 -0.92
S -1.78 0.60 0.68
C 0.65 -0.62 -0.16
C 0.49 -0.12 -1.56
P -0.09 -2.26 0.11
N 1.36 0.08 0.70
C 1.58 -0.32 2.08
N 1.47 1.48 0.54
H -2.27 1.34 -1.59
H -3.71 0.74 -0.77
H -2.53 -0.40 -1.41
H -0.27 -0.70 -2.07
H 0.21 0.92 -1.60
H 1.44 -0.27 -2.08
H 0.20 -2.40 1.48
H -1.25 -1.31 0.42
H 2.37 0.32 2.47
H 0.67 -0.17 2.65
H 1.88 -1.36 2.12
H 0.48 1.79 0.49
H 1.90 1.67 -0.36

Product (Å), 5.4 kcal/mol from the start
C -2.77 0.75 -0.70
S -1.85 1.45 0.69
C 0.67 -0.84 -0.32
C 0.63 -0.22 -1.69
P -0.14 -2.35 -0.16
N 1.36 -0.14 0.62
C 1.47 -0.61 1.99
N 1.67 1.22 0.45
H -2.92 1.55 -1.42
H -3.74 0.38 -0.37
H -2.20 -0.05 -1.16
H 0.13 -0.89 -2.38
H 0.10 0.73 -1.67
H 1.64 -0.03 -2.06
H 0.05 -2.55 1.23
H -1.54 0.28 1.26
H 2.13 0.07 2.51
H 0.49 -0.63 2.49
H 1.87 -1.62 2.00
H 0.81 1.73 0.25
H 2.30 1.32 -0.33

Changing bonds at start, saddle and product (Å; atoms numbered as listed): S2-C3 1.86, 2.85, 3.55; P5-H16 1.41, 1.54, 3.30; S2-H16 3.16, 1.99, 1.34